Computed reactant, transition state and product (electronic energies, gas phase; ±0.7 kcal/mol)

COC(C)C(Cl)(Cl)CO → COC(C)/C(Cl)=C/O.Cl (loss of hydrogen chloride)

Reactant (Å):
C 2.6 -0.4 0.3
O 1.6 0.4 -0.2
C 0.3 0.1 0.3
C -0.1 1.1 1.3
C -0.6 -0.0 -0.9
Cl -0.6 1.4 -1.9
Cl -0.1 -1.4 -1.9
C -2.1 -0.4 -0.4
O -2.9 -0.6 -1.5
H 2.7 -0.4 1.4
H 3.6 -0.1 -0.1
H 2.5 -1.5 0.0
H 0.3 -0.9 0.8
H -0.2 2.1 0.8
H 0.6 1.2 2.1
H -1.1 0.9 1.8
H -2.0 -1.2 0.2
H -2.5 0.5 0.1
H -2.6 -1.3 -2.0

Transition state (Å), 54 kcal/mol above it:
C 2.5 -0.4 0.2
O 1.5 0.6 -0.1
C 0.3 0.3 0.4
C -0.2 1.5 1.4
C -0.7 0.2 -0.7
Cl -0.5 1.0 -2.1
Cl 0.1 -2.5 -1.3
C -2.0 -0.5 -0.5
O -3.0 -0.4 -1.4
H 2.7 -0.4 1.3
H 3.4 -0.1 -0.3
H 2.2 -1.3 -0.1
H 0.3 -0.6 0.9
H -0.2 2.4 0.8
H 0.5 1.5 2.2
H -1.2 1.3 1.8
H -1.4 -1.6 -0.6
H -2.3 -0.4 0.5
H -2.8 -1.0 -2.1

Product (Å), at 3 kcal/mol:
C 2.0 -0.4 0.4
O 1.5 0.9 0.5
C 0.1 0.9 0.8
C -0.2 2.3 1.1
C -0.7 0.3 -0.3
Cl -0.6 1.1 -1.9
Cl -0.2 -3.9 -1.7
C -1.4 -0.8 -0.2
O -2.2 -1.4 -1.2
H 1.8 -1.0 1.3
H 3.1 -0.3 0.2
H 1.6 -1.0 -0.5
H -0.1 0.3 1.6
H -0.0 2.9 0.2
H 0.4 2.7 1.9
H -1.3 2.4 1.3
H -1.1 -3.0 -1.6
H -1.5 -1.3 0.7
H -2.1 -0.8 -2.0

Changing bonds at start, saddle and product (Å; atoms numbered as listed): C5–Cl7 1.80, 2.88, 4.44; C8–H17 1.10, 1.16, 2.63; Cl7–H17 2.91, 1.95, 1.29


O=[N+]([O-])Nc1cccc(CS)c1 → [O-]/[N+](O)=N\c1cccc(CS)c1 ([1,3] hydrogen shift)

Reactant (Å):
C -0.5 1.0 -1.6
C 0.5 1.8 -1.2
C 1.3 1.4 -0.1
C 1.1 0.2 0.5
C 0.1 -0.7 0.0
C -0.7 -0.3 -1.0
C -1.9 -1.2 -1.5
N 2.0 -0.3 1.5
N 1.5 -0.5 2.8
O 0.3 -0.8 2.9
O 2.3 -0.3 3.7
S -3.5 -0.5 -0.9
H -1.2 1.3 -2.4
H 0.7 2.7 -1.7
H 2.1 2.0 0.2
H -0.1 -1.6 0.5
H -1.7 -2.2 -1.1
H -1.9 -1.2 -2.5
H 2.8 0.3 1.6
H -3.2 -0.5 0.4

Transition state (Å), 36 kcal/mol above it:
C -0.4 0.9 -1.8
C 0.6 1.7 -1.4
C 1.3 1.4 -0.2
C 1.0 0.3 0.5
C -0.1 -0.5 0.1
C -0.8 -0.2 -1.0
C -1.9 -1.1 -1.4
N 1.8 0.1 1.7
N 1.5 -0.7 2.6
O 0.5 -1.5 2.8
O 2.5 -0.6 3.5
S -3.5 -0.4 -0.8
H -1.0 1.2 -2.7
H 0.9 2.6 -2.0
H 2.2 2.0 0.1
H -0.3 -1.4 0.7
H -1.8 -2.1 -1.0
H -2.0 -1.1 -2.5
H 2.8 0.2 2.5
H -3.2 -0.4 0.5

Product (Å), at 7 kcal/mol:
C -0.5 0.9 -1.8
C 0.6 1.7 -1.5
C 1.3 1.4 -0.3
C 1.0 0.3 0.5
C -0.1 -0.5 0.1
C -0.8 -0.2 -1.0
C -2.0 -1.0 -1.4
N 1.9 0.2 1.6
N 1.6 -0.7 2.4
O 0.8 -1.6 2.5
O 2.6 -0.7 3.5
S -3.6 -0.3 -0.8
H -1.1 1.2 -2.7
H 0.8 2.6 -2.1
H 2.2 2.0 -0.0
H -0.4 -1.3 0.7
H -1.9 -2.0 -0.9
H -2.1 -1.2 -2.4
H 3.2 0.0 3.2
H -3.3 -0.2 0.5

Bond lengths, start to saddle to product (Å; atoms in order): N8–H19 1.01, 1.28, 2.09; O11–H19 2.23, 1.31, 0.97